Calculated reaction energies (electronic energies, gas phase; products apart; closed-shell steps only; ±0.6 kcal/mol)

product, reaction energy (kcal/mol)

Start: C[C@@H]1C=C[C@@](C)(S)C1
CC1=CC=C(C)C1.S	+14.6
C=C1C=CC(C)C1.S	+18.6
C[C@@H]1C[C@H]2S[C@@]2(C)C1	-6.3
CC(=S)/C=C\C(C)C	+13.4
C=CC(C)CC(C)=S	+14.9
C[C@@H]1C=C[C@@H](CS)C1	+3.2
Start: CC(N)(N)OCON
C=C(N)OCON.N	+18.7
Start: C=CN(CCCN)NCl
C=C/[N+]([NH-])=C\CCN.Cl	+18.1
C=CN(N)CCC=N.Cl	-4.9
C[C@@H]1[C@H](N)CCN1NCl	-18.6
Start: S=C1N=CCN1
SC1=NCC=N1	+5.2
[S-]C1=NCC=[NH+]1	+22.0
Sc1ncc[nH]1	-7.4
N=CCN=C=S	+9.7